Calculated reactions, lowest barriers found (gas phase, no zero-point energy; products apart; closed-shell steps only)

Reactant: CN[C@H]1[C@H]([SiH3])[C@@]1(S)C#N
Product: C/N=C/C(S)(C#N)C[SiH3]
Barrier: 53.6 ± 2.1 kcal/mol
Reaction energy: -10.0 ± 0.6 kcal/mol

Reactant: CN[C@H]1[C@H]([SiH3])[C@@]1(S)C#N
Product: CNC(C[SiH3])C(=S)C#N
Barrier: 63.1 ± 0.6 kcal/mol
Reaction energy: -7.3 ± 0.6 kcal/mol

Reactant: C#CC(F)(C=O)CC
Product: C#C/C(C=O)=C\C.F
Barrier: 59.3 ± 0.6 kcal/mol
Reaction energy: 3.1 ± 0.6 kcal/mol

Reactant: C#CC(F)(C=O)CC
Product: C=C.C=C=C(F)C=O
Barrier: 59.4 ± 0.6 kcal/mol
Reaction energy: 26.3 ± 0.6 kcal/mol

Reactant: C#CC(F)(C=O)CC
Product: CCC1=C=COC1F
Barrier: 69.6 ± 0.6 kcal/mol
Reaction energy: 34.0 ± 0.6 kcal/mol

Reactant: C#CC(F)(C=O)CC
Product: C#CC(=C=O)CC.F
Barrier: 73.9 ± 0.6 kcal/mol
Reaction energy: 7.7 ± 0.6 kcal/mol

Reactant: C#CC(F)(C=O)CC
Product: CCC1(C=O)C=C1F
Barrier: 74.3 ± 2.1 kcal/mol
Reaction energy: 18.4 ± 0.6 kcal/mol

Reactant: CC(N)C(C)(C)C(=O)Cl
Product: CC1NC(=O)C1(C)C.Cl
Barrier: 23.3 ± 0.6 kcal/mol
Reaction energy: 9.7 ± 0.6 kcal/mol

Reactant: CC(N)C(C)(C)C(=O)Cl
Product: CC(C)=C(O)Cl.CC=N
Barrier: 41.0 ± 0.6 kcal/mol
Reaction energy: 36.1 ± 0.6 kcal/mol

Reactant: CC(N)C(C)(C)C(=O)Cl
Product: C=CN.CC(C)=C(O)Cl
Barrier: 50.2 ± 0.6 kcal/mol
Reaction energy: 39.1 ± 0.6 kcal/mol

Reactant: CC(N)C(C)(C)C(=O)Cl
Product: C[C@H]1N[C@](O)(Cl)C1(C)C
Barrier: 51.0 ± 0.7 kcal/mol
Reaction energy: 15.3 ± 0.6 kcal/mol

Reactant: CC(N)C(C)(C)C(=O)Cl
Product: C[C@H]1N[C@@](O)(Cl)C1(C)C
Barrier: 52.5 ± 0.6 kcal/mol
Reaction energy: 16.1 ± 0.6 kcal/mol

Reactant: CC(N)C(C)(C)C(=O)Cl
Product: CC(C)(C=O)C(N)CCl
Barrier: 87.5 ± 0.7 kcal/mol
Reaction energy: 10.7 ± 0.6 kcal/mol